Computed activation energies (electronic energies, gas phase; closed-shell steps only)

{"reactant": "CC(C)CC(Br)=C=N", "reactions_kcal_mol": [{"product": "C[C@@H]1C[C@@](Br)(C=N)C1", "barrier": 61.3, "error": 2.1}, {"product": "CC(C)CC1(Br)C=N1", "barrier": 64.4, "error": 0.6}, {"product": "CC(C)/C=C(/Br)C#N.[H][H]", "barrier": 69.4, "error": 0.6, "type": "loss of hydrogen"}, {"product": "C=C(Br)C#N.CCC", "barrier": 83.1, "error": 2.1}]}